Calculated barriers (electronic energies, gas phase)

**CBOC(C)(C)S**

| product | barrier (kJ/mol) |
|---|---|
| CB1OC(C)(C)S1.[H][H] | 164 ± 2 |
| CBO.CC(C)=S | 178 ± 2 |
| C.CC1(C)OBS1 | 196 ± 2 |
| C.CBOC(C)=S | 376 ± 9 |